Loss of hydrogen sulfide: 6 computed examples (electronic energies, gas phase; products apart; closed-shell steps only; machine-learned potential)

barrier, reaction energy in kcal/mol
N/N=C1/CCC1S>>N=NC1=CCC1.S  48.0 ± 0.5  32.6 ± 0.5
O[C@H]1C[C@H]1S>>OC1C=C1.S  88.5 ± 0.4  42.3 ± 0.3
C=NNCC(C)(S)Br>>C=NN/C=C(\C)Br.S  75.5 ± 2.1  20.3 ± 0.6
CC(C)(S)C(O)F>>C=C(C)C(O)F.S  72.0 ± 0.5  23.5 ± 0.5
CC[C@H]1CC[C@H](S)S1>>CCC1CC=CS1.S  56.9 ± 0.6  18.8 ± 0.6
SC1CC1>>C1=CC1.S  87.1 ± 0.3  47.5 ± 0.3